Calculated relative energies of isomers, eV (electronic energies, gas phase; best shapes found; from a machine-learned potential)

isomer,energy
CSC[NH3+],0.00
C[NH2+]CS,0.07 ± 0.01
C[SH+]CN,0.57 ± 0.01

isomer,energy
CC1=C(F)C(=S)CN1,0.00
CC1=NCC(S)=C1F,0.00
C=C1NCC(S)=C1F,0.40 ± 0.02
CC(=N)/C(F)=C1\CS1,1.00 ± 0.02
CC1=C(F)C2(S)CN12,2.42 ± 0.02

isomer,energy
C=NN(Cl)CC[SiH2]F,0.00
FCN1[SiH2]CCN1Cl,0.83 ± 0.02
FN1C[SiH2]CCN1Cl,3.14 ± 0.02

isomer,energy
C#CC(=N)Cc1ccc(N)cc1,0.00
C#C[C@@H]1N[C@H]1c1ccc(N)cc1,0.71 ± 0.04
C#CC(=N)CC1=CCC(=N)C=C1,1.17 ± 0.04

isomer,energy
C/C(F)=C(/C)C=O,0.00
C=C(F)C(C)C=O,0.32 ± 0.02
C=C(F)C(=C)CO,0.71 ± 0.02
C=C(F)C1(C)CO1,1.16 ± 0.02

isomer,energy
CC(=O)CCC(=N)CO,0.00
C=C1CCC(N)(CO)O1,0.07 ± 0.03
CC1(O)CC=C(CO)N1,0.09 ± 0.03
C=C(O)CCC(=N)CO,0.55 ± 0.03

isomer,energy
C=NOC([SiH2]N)C(=O)C#N,0.00
N#CC(=O)C1ONCN[SiH2]1,0.09 ± 0.03
N#C[C@@]1(O)[C@H]2ON1CN[SiH2]2,0.71 ± 0.03

isomer,energy
CC(=O)CC(N)=O,0.00
CC(=O)C(N)C=O,1.08 ± 0.02
CC(=O)C(=N)CO,1.20 ± 0.02
CC(=O)C1(N)CO1,1.77 ± 0.02
C=C(O)C1(N)CO1,2.14 ± 0.02

isomer,energy
N=C(O)CBr,0.00
N=C(Br)CO,0.43 ± 0.02
NC1(Br)CO1,1.28 ± 0.02
OC/C=N\Br,1.53 ± 0.02
C=C(Br)NO,2.30 ± 0.02

isomer,energy
B1CC=CCC1,0.00
CC1BCC=C1,0.19 ± 0.02
B/C(C)=C\C=C,0.97 ± 0.02
B/C=C\C=C/C,0.99 ± 0.02